Calculated reaction energies (electronic energies, gas phase; products apart; machine-learned potential, ±0.03 eV)

Reactions of CCOC(N)(Cl)C(C)C

| product | reaction energy (eV) |
|---|---|
| CCOC(=N)C(C)C.Cl | 0.33 |
| CCNC(=O)C(C)C.Cl | -0.35 |
| C=C.CC(C)C(N)(O)Cl | 0.80 |
| CC(C)=C(N)Cl.CCO | 1.02 |
| CCOC(N)=C(C)C.Cl | 0.94 |